Calculated reactions, lowest barriers found (gas phase, electronic energies; relative to separate molecules; products apart, ions in contact; closed-shell steps only)

**CN(C)[C@@H]1C(=O)C[C@@H]1P**
→ CN(C)/C=C(\O)CC=P: reaction energy 4.1 ± 0.6 kcal/mol, activation energy 36.4 ± 0.6 kcal/mol
→ C=CP.CN(C)C=C=O: reaction energy 33.8 ± 0.6 kcal/mol, activation energy 45.5 ± 0.6 kcal/mol  (retro-[2+2] cycloaddition)
→ C=C(O)C(C=P)N(C)C: reaction energy 7.7 ± 0.6 kcal/mol, activation energy 48.6 ± 0.7 kcal/mol
→ C=C=O.CN(C)/C=C\P: reaction energy 21.9 ± 0.7 kcal/mol, activation energy 54.4 ± 0.6 kcal/mol  (retro-[2+2] cycloaddition)
→ CC(=O)C(C=P)N(C)C: reaction energy -2.3 ± 0.6 kcal/mol, activation energy 62.1 ± 2.1 kcal/mol
→ CN(C)[C@@H]1C(O)=C[C@@H]1P: reaction energy 14.2 ± 0.6 kcal/mol, activation energy 81.4 ± 0.6 kcal/mol

* * *

**C1CO1.Cl**
→ OCCCl: reaction energy -32.6 ± 0.3 kcal/mol, activation energy 34.6 ± 0.3 kcal/mol
→ C=O.CCl: reaction energy -11.8 ± 0.3 kcal/mol, activation energy 56.9 ± 0.3 kcal/mol
→ COCCl: reaction energy -23.5 ± 0.3 kcal/mol, activation energy 57.7 ± 0.3 kcal/mol
→ O=CCCl.[H][H]: reaction energy -4.1 ± 0.3 kcal/mol, activation energy 66.0 ± 0.4 kcal/mol

* * *

**CNC.O=[N+]([O-])C1CO1**
→ CN(C)CC(O)[N+](=O)[O-]: reaction energy -41.2 ± 0.6 kcal/mol, activation energy 35.1 ± 0.7 kcal/mol
→ C=[NH+]C.[O-]N(O)C1CO1: reaction energy 43.8 ± 2.1 kcal/mol, activation energy 46.0 ± 2.1 kcal/mol  (hydrogen transfer between molecules)

* * *

**CC1CC/C(=C/F)C1**
→ C=CCCC(=C)CF: reaction energy 19.4 ± 0.6 kcal/mol, activation energy 69.6 ± 0.6 kcal/mol
→ C=C(CF)C/C=C/C: reaction energy 16.6 ± 0.6 kcal/mol, activation energy 82.6 ± 2.1 kcal/mol
→ C=C(CF)C/C=C\C: reaction energy 18.0 ± 0.6 kcal/mol, activation energy 82.9 ± 2.1 kcal/mol
→ C=C(C)CC(=C)CF: reaction energy 15.5 ± 0.6 kcal/mol, activation energy 86.0 ± 2.1 kcal/mol
→ C[C@@]12CC[C@]1(CF)C2: reaction energy 25.1 ± 0.6 kcal/mol, activation energy 87.5 ± 2.1 kcal/mol

* * *

**Cl.FCC1CO1**
→ OCC(Cl)CF: reaction energy -31.8 ± 0.4 kcal/mol, activation energy 34.7 ± 0.4 kcal/mol
→ OC(CF)CCl: reaction energy -32.5 ± 0.4 kcal/mol, activation energy 36.7 ± 0.4 kcal/mol
→ FCC1C[OH+]1.[Cl-]: reaction energy 44.8 ± 0.4 kcal/mol, activation energy 53.1 ± 0.5 kcal/mol  (hydrogen transfer between molecules)
→ FCCOCCl: reaction energy -22.5 ± 0.4 kcal/mol, activation energy 60.8 ± 0.5 kcal/mol

* * *

**NC1CO1**
→ N=CCO: reaction energy -13.4 ± 0.3 kcal/mol, activation energy 35.6 ± 0.3 kcal/mol
→ NCC=O: reaction energy -17.3 ± 0.3 kcal/mol, activation energy 41.4 ± 0.3 kcal/mol
→ CC(N)=O: reaction energy -42.2 ± 0.3 kcal/mol, activation energy 61.5 ± 2.0 kcal/mol
→ N=CC=O.[H][H]: reaction energy 14.9 ± 0.3 kcal/mol, activation energy 61.6 ± 0.4 kcal/mol  (loss of hydrogen)
→ COC=N: reaction energy -15.4 ± 0.3 kcal/mol, activation energy 65.1 ± 0.3 kcal/mol
→ N/C=C/O: reaction energy -8.1 ± 0.3 kcal/mol, activation energy 68.5 ± 0.3 kcal/mol
→ NC1[CH-][OH+]1: reaction energy 63.0 ± 0.3 kcal/mol, activation energy 71.9 ± 0.3 kcal/mol  ([1,2] hydrogen shift)